Addition, calculated (gas phase, electronic energies; relative to separate molecules; closed-shell steps only; from a machine-learned potential)

barrier, reaction energy in kJ/mol
C=C/C=C/CC(=O)O.C=CO → C=C[C@@H](/C=C/C(=O)O)[C@H](C)O: 149 ± 2, -85 ± 2
C/C=C/P(C)C.CS → CCC(CS)P(C)C: 361 ± 2, -85 ± 2
C=C(C)C#N.Cl → CC(C#N)CCl: 202 ± 2, -65 ± 2
C#N.C/C=C/C(F)F → C=NC(C)C=C(F)F: 205 ± 2, 14 ± 2
C=C(C)c1cccs1.[SiH4] → C/C(C[SiH3])=C1\CC=CS1: 242 ± 3, -46 ± 3
N=C(S)Cl.OC#CC=S → OC(=C=C[S-])/[NH+]=C(\S)Cl: 66 ± 3, 9 ± 3
C=C/C=C/OC.O=CO → CO/C=C/C(C)OC=O: 141 ± 2, -59 ± 2
BC.C=C/C=C\C#CC → BCC(C)=C=CCC=C: 238 ± 9, -56 ± 3
BO.C/C=C/CC(C)=O → C/C=C/CC(C)OBO: 59 ± 3, -213 ± 3
C=C/C=C/C#CC.Cl → C=CCC=C=C(C)Cl: 172 ± 2, -35 ± 2